Calculated reaction energies (gas phase, electronic energies; reactants and products apart; machine-learned potential)

reaction, reaction energy (kJ/mol)
CCC1CS1.FC1=CCBC1 >> CCC1(CS)BCC(F)=CC1  -93 ± 3
CCN(C)N(C)C(N)N=O >> CCN(C)N(C)C=N.N=O  71 ± 9
CCN(C)N(C)C(N)N=O >> C/N=C(\N)N=O.CCNC  -53 ± 3
CCN(C)N(C)C(N)N=O >> CCN(C)NC.N=CN=O  93 ± 3